Isomers, calculated energies in kcal/mol (electronic energies, gas phase; best shapes found; ±0.6 kcal/mol)

isomer,energy
CC1=NC(N)CCC1,0.0
CCC/C(C)=N\C=N,14.3
CC(=N)CCCC=N,15.1
C=CCC(C)/N=C/N,16.6
C[C@@H]1CCC[C@H]2NN12,37.8

isomer,energy
CN1CCOC(=N)C1=C=O,0.0
CN1CCOC2=C1C(=O)N2,9.2
C[N+]1=C2C([O-])=NC2OCC1,11.9

isomer,energy
CCCN(C#N)CC,0.0
CCN1CC(C)C1=N,5.3
CCCN1[C]NCC1,18.6
CCC1C(=N)N1CC,26.7
CCCN1C(=N)C1C,26.8

isomer,energy
CCC1(Br)NCCC1=N,0.0
C/C=C1\NCCC1(N)Br,4.5
C/C=C(\NCC)C(=N)Br,16.7
C=CC(N)(Br)C(=N)CC,17.4

isomer,energy
C[C@@]1(P)OC[C@](N)(Cl)O1,0.0
CC(O)(P)OCC(=N)Cl,7.2
C=C(P)OCC(N)(O)Cl,10.3
CC(=P)OC(N)(Cl)CO,13.8

isomer,energy
C[C@@H]1[C@@H](C)C=C[C@@H]1N,0.0
C[C@H]1[C@H]2N[C@H]2C[C@@H]1C,8.1
CCC(C)/C=C\C=N,10.0
C[C@H]1C[C@@H]2C[C@H]1[C@H]2N,12.9
C=C[C@H](C)[C@@H](C)C=N,13.6
C/C=C\[C@@H]1[C@@H](C)[C@H]1N,23.9

isomer,energy
CN/C(C)=C(\N)C=N,0.0
C/N=C(C)\C(N)=C/N,3.6
C=C(NC)/C(N)=C\N,4.3
CNC1=C(N)C(N)C1,14.3

isomer,energy
CCC1=C=CC(C)=C=N1,0.0
C#C/C(CC)=N\C#CC,4.2
C#C/C(=C/C)NC#CC,10.9

isomer,energy
C=C1C[C@@H](C)C[C@H]1F,0.0
CC1CC=C(CF)C1,0.0
C=C(C)C/C(C)=C\F,13.8
C=C(C)C(F)/C=C\C,15.8
C=CCC(F)C(=C)C,15.9
C[C@@H]1C[C@]2(C)[C@H]1[C@H]2F,29.2

isomer,energy
CCC(C)(Cl)/N=C\S,0.0
CCC(C)(Cl)N1CS1,14.0
CCC(CCl)N1CS1,18.7
[CH2-]/[S+]=N\C(C)(Cl)CC,26.0